Computed reactions, easiest found (gas phase, no zero-point energy; products apart; from a machine-learned potential, ±0.3 kcal/mol)

Reactant: CCO/C=C\OC
Product: C=C.COCC=O
Barrier: 49.6 kcal/mol
Reaction energy: 9.8 kcal/mol

Reactant: CCO/C=C\OC
Product: COCC1CCO1
Barrier: 99.9 kcal/mol
Reaction energy: 1.5 kcal/mol